Substituent effects on [R]C=CC(C)=O with water (addition), calculated (gas phase, electronic energies; relative to separate molecules; closed-shell steps only; lowest routes found; ±0.5 kcal/mol)

R = 2-oxopropyl: CC(=O)/C=C/CC(C)=O.O → CC(=O)CCC(O)C(C)=O

| R | barrier (kcal/mol) | reaction energy (kcal/mol) |
|---|---|---|
| fluoromethyl | 59 | -15 |
| acetoxy | 59 | -13 |
| isopropyl | 62 | -13 |
| 4-methylphenyl | 64 | -10 |
| 2-oxopropyl | 59 | -15 |